Lowest calculated barriers found (electronic energies, gas phase; relative to separate molecules; ±0.8 kcal/mol)

reactant: BCOC#CS.C=C(Cl)C(C)Br
product: BCOC(=C=S)[C@](C)(Cl)[C@H](C)Br
barrier: 17.8 kcal/mol
reaction energy: -43.1 kcal/mol

reactant: BCOC#CS.C=C(Cl)C(C)Br
product: BCOC(=C=S)C[C@H](Cl)[C@H](C)Br
barrier: 20.4 kcal/mol
reaction energy: -44.0 kcal/mol